Computed reactions and their energies (gas phase, electronic energies; reactants and products apart; closed-shell steps only; from a machine-learned potential)

Start: C=C(Cl)C(F)Br.C=C(N)C1=NC1
- NC1=C2CN2C[C@](Cl)([C@@H](F)Br)C1: energy change -24 ± 1 kcal/mol  ([4+2] cycloaddition)
- CC(N)(C/C(Cl)=C(\F)Br)C1=NC1: energy change -16 ± 1 kcal/mol  (addition)
- C=C(N)C1=CN1C[C@H](Cl)[C@@H](F)Br: energy change 11 ± 1 kcal/mol  (addition)

Start: N[C@]12CNO[C@@]1(N)N[SiH2]C2
- N=C1N[SiH2]CC1(N)CNO: energy change 4 ± 1 kcal/mol
- NC1=N[SiH2]CC1(N)CNO: energy change 3 ± 1 kcal/mol
- N.NC12CNOC1=N[SiH2]C2: energy change 17 ± 1 kcal/mol  (loss of ammonia)
- N=C1ONCC1(N)C[SiH2]N: energy change 4 ± 1 kcal/mol

Start: CC1=CC(=C=O)ONC1
- CC1=CC(=O)C(=O)NC1: energy change -76 ± 1 kcal/mol  ([1,3] shift of a group)
- C/C(=C/C#C[O-])C[NH+]=O: energy change 34 ± 2 kcal/mol  (ring opening)
- C/C(C=[NH2+])=C/C([O-])=C=O: energy change -29 ± 1 kcal/mol
- CC(/C=[NH+]\[O-])=C/C=C=O: energy change -3 ± 1 kcal/mol

Start: C#CCC1C=C1.CC/C=C(\Cl)Br
- C/C=C\C(Cl)(Br)/C=C/CC1C=C1: energy change -36 ± 1 kcal/mol  (addition)
- C=C(CC1C=C1)C(Cl)(Br)/C=C\C: energy change -34 ± 1 kcal/mol  (addition)

Start: CC[C@H](N)[C@H](C)CF
- C=C(C)C(N)CC.F: energy change 10 ± 1 kcal/mol  (loss of hydrogen fluoride)
- CC/C=C(\C)CF.N: energy change 14 ± 1 kcal/mol  (loss of ammonia)
- C/C=C/C(C)CF.N: energy change 14 ± 1 kcal/mol  (loss of ammonia)
- C/C=C\C(C)CF.N: energy change 14 ± 1 kcal/mol  (loss of ammonia)
- CC[C@H](N)C[C@H](C)F: energy change -5 ± 1 kcal/mol
- C/C(=C/N)CF.CC: energy change 18 ± 1 kcal/mol  (loss of ethane)

Start: C#C[C@]1(C)O[C@@]1(C)CO
- C=C=C(C)OC(=C)CO: energy change 0 ± 1 kcal/mol
- C#CC(=C)C(C)(O)CO: energy change -11 ± 1 kcal/mol
- C#CC(C)(O)C(=C)CO: energy change -5 ± 1 kcal/mol
- CC1=C=COC1(C)CO: energy change 12 ± 1 kcal/mol  ([1,3] shift of a group)

Start: F[C@H]1CCS[C@@H]1S
- FC(C=S)CCS: energy change 19 ± 1 kcal/mol
- F.SC1=CCCS1: energy change 11 ± 1 kcal/mol  (loss of hydrogen fluoride)
- FC1=CSCC1.S: energy change 23 ± 1 kcal/mol  (loss of hydrogen sulfide)
- FCCCSC=S: energy change 11 ± 1 kcal/mol

Start: C=CC(N)(CC)C(C)=N
- C=[C-]C([NH3+])(CC)C(C)=N: energy change 61 ± 1 kcal/mol  ([1,3] hydrogen shift)
- C=CC(N)(CC)C(=C)N: energy change 5 ± 1 kcal/mol  ([1,3] hydrogen shift)
- CC[C@]1(N)C(C)=N[C@H]1C: energy change 2 ± 1 kcal/mol
- C.C=CC(N)(C#N)CC: energy change 4 ± 1 kcal/mol  (loss of methane)
- C=C.CCC(=N)C(C)=N: energy change 15 ± 1 kcal/mol  (loss of ethylene)

Start: OCPCCCl
- C=O.PCCCl: energy change 19 ± 1 kcal/mol  (loss of formaldehyde)
- C=PCCCl.O: energy change 9 ± 1 kcal/mol  (loss of water)
- C1CPCO1.Cl: energy change 6 ± 1 kcal/mol  (loss of hydrogen chloride)
- C=CPCO.Cl: energy change 18 ± 1 kcal/mol  (loss of hydrogen chloride)
- C=[PH](O)CCCl: energy change -1 ± 1 kcal/mol  ([1,2] shift of a group)
- ClCCP1CO1.[H][H]: energy change 27 ± 1 kcal/mol  (loss of hydrogen)

Start: C/N=C(\O)C(=O)C(=O)Cl
- C/N=C(\O)C(=O)Cl.[C-]#[O+]: energy change 0 ± 1 kcal/mol  (loss of carbon monoxide)
- CN1C(=O)C1(O)C(=O)Cl: energy change 18 ± 1 kcal/mol
- CN1C(=O)C(=O)C1(O)Cl: energy change -3 ± 1 kcal/mol
- CN=C=O.O=C=C(O)Cl: energy change 30 ± 1 kcal/mol
- C=[N+]1C(O)=C([O-])C1(O)Cl: energy change 35 ± 1 kcal/mol

Start: C[C@H]1NC[C@@H](F)N1
- CC1N=CCN1.F: energy change 11 ± 1 kcal/mol  (loss of hydrogen fluoride)
- C/C=N/C(F)CN: energy change 8 ± 1 kcal/mol
- C/C=N\C(F)CN: energy change 13 ± 1 kcal/mol
- C/C=N/CC(N)F: energy change 4 ± 1 kcal/mol

Start: CC(C)=NC(=O)OC#N
- CC(C)(N=C=O)N=C=O: energy change -28 ± 1 kcal/mol  ([3,3] sigmatropic shift)
- C=C(C)N=C=O.N#CO: energy change 13 ± 1 kcal/mol
- C=C(C)/N=C(\O)OC#N: energy change 16 ± 1 kcal/mol  ([1,5] hydrogen shift)
- C=C(C)NC(=O)OC#N: energy change -2 ± 1 kcal/mol  ([1,3] hydrogen shift)